Computed reactant, transition state and product (gas phase, no zero-point energy; from a machine-learned potential, ±3 kJ/mol)

C=C1C=CC1(CO)OC#N → C=C1C(CO)=CC1N=C=O ([3,3] sigmatropic shift)

Reactant (Å):
C -1.164 1.420 1.402
C -0.510 0.322 1.035
C -0.213 -1.012 1.574
C 0.381 -1.438 0.439
C 0.225 -0.095 -0.241
C 1.470 0.666 -0.622
O 2.215 -0.011 -1.611
O -0.585 -0.084 -1.468
C -1.708 -0.717 -1.388
N -2.723 -1.278 -1.353
H -1.652 1.485 2.362
H -1.241 2.266 0.734
H -0.384 -1.466 2.539
H 0.845 -2.356 0.119
H 1.187 1.671 -0.946
H 2.105 0.749 0.257
H 1.685 -0.040 -2.410

Transition state (Å), 81 kJ/mol above it:
C -1.053 1.471 1.463
C -0.494 0.352 1.019
C -0.613 -1.110 1.244
C 0.516 -1.359 0.475
C 0.568 -0.011 0.037
C 1.556 0.771 -0.744
O 2.112 0.011 -1.787
O -0.726 -0.167 -1.606
C -1.629 -0.818 -1.093
N -2.362 -1.446 -0.405
H -1.841 1.441 2.200
H -0.736 2.434 1.090
H -1.241 -1.714 1.878
H 1.041 -2.249 0.174
H 1.087 1.689 -1.102
H 2.373 1.046 -0.073
H 1.376 -0.256 -2.347

Product (Å), at -100 kJ/mol:
C -1.136 1.498 1.100
C -0.520 0.380 0.727
C -0.962 -1.086 0.611
C 0.418 -1.300 0.006
C 0.788 -0.013 0.177
C 2.040 0.746 -0.079
O 3.015 -0.025 -0.753
O -3.023 -0.487 -2.225
C -2.520 -0.872 -1.242
N -2.107 -1.367 -0.221
H -2.157 1.471 1.452
H -0.643 2.458 1.053
H -1.118 -1.581 1.567
H 0.908 -2.179 -0.381
H 1.803 1.665 -0.625
H 2.489 1.045 0.868
H 2.660 -0.267 -1.611

Changing bonds at start, saddle and product (Å; atoms numbered as listed): C5–O8 1.47, 2.10, 4.53; C3–N10 3.87, 2.43, 1.44


O=C1BPC=NC1=O → O=C1[BH2-]PC#[N+]C1=O (hydrogen shift)

Reactant (Å):
O -2.292 -0.864 -0.950
C -1.173 -0.459 -0.706
B 0.025 -1.413 -0.235
P 1.539 -0.460 0.269
C 0.704 1.029 0.921
N -0.277 1.616 0.352
C -0.856 1.046 -0.800
O -1.079 1.674 -1.800
H -0.057 -2.590 -0.275
H 2.062 -1.068 1.420
H 1.091 1.460 1.841

Transition state (Å), 165 kJ/mol above it:
O -1.873 -0.886 -1.453
C -1.086 -0.317 -0.751
B 0.045 -0.910 0.258
P 2.128 -0.557 -0.012
C 0.867 0.618 0.331
N 0.308 1.589 -0.259
C -1.034 1.266 -0.646
O -1.924 2.028 -0.853
H -0.065 -1.915 0.870
H 2.320 -0.932 1.338
H 0.005 -0.016 1.218

Product (Å), at +67 kJ/mol:
O -1.938 -0.732 -1.296
C -1.051 -0.290 -0.622
B -0.030 -1.111 0.348
P 2.001 -0.588 0.325
C 1.240 0.902 -0.079
N 0.481 1.726 -0.486
C -0.992 1.312 -0.608
O -1.857 2.097 -0.655
H 0.036 -2.239 -0.037
H 2.172 -0.192 1.669
H -0.369 -0.916 1.482

Bond lengths, start to saddle to product (Å; atoms in order): C5–H11 1.09, 1.39, 2.89; B3–H11 3.70, 1.31, 1.20